Computed reactions and their energies (gas phase, electronic energies; relative to separate molecules; ±0.7 kcal/mol)

C=[PH:3].COC(=O)CC(=O)[CH:2]=[CH2:1]>>C=[P:3][CH2:1][CH2:2]C(=O)CC(=O)OC
broken P3–H4; formed C1–P3, C2–H4
energy change -27.3 kcal/mol

C=CC(=O)[CH2:1]C(OC)=[O:2].[CH2:3]=[PH:4]>>C=CC(=O)/[CH:1]=C(/OC)[O:2][PH:4][CH3:3]
broken C1–H5; formed O2–P4, H5–C3
energy change -14.8 kcal/mol

C=C[C:1](CC(=O)OC)=[O:2].C=[PH:3]>>C=C[CH:1](CC(=O)OC)[O:2][P:3]=C
broken P3–H4; formed C1–H4, O2–P3
energy change -25.2 kcal/mol

C=CC(=O)[CH2:1]C(OC)=[O:2].[CH2:3]=[PH:4]>>C=CC(=O)/[CH:1]=C(\OC)[O:2][CH2:3][PH2:4]
broken C1–H5; formed O2–C3, H5–P4
energy change 9.7 kcal/mol

* * *

CC(=O)/[CH:1]=C\[CH2:2]F.[CH2:3]=[PH:4]>>CC(=O)[CH:1](/C=[CH:2]/F)[CH2:3][PH2:4]
broken C2–H5; formed C1–C3, H5–P4
energy change -23.9 kcal/mol

FC/C=C\C(=[O:1])[CH3:2].[CH2:3]=[PH:4]>>FC/C=C\C([O:1][PH:4][CH3:3])=[CH2:2]
broken C2–H5; formed O1–P4, H5–C3
energy change -22.7 kcal/mol

FC/C=C\C(=[O:1])[CH3:2].[CH2:3]=[PH:4]>>FC/C=C\C([O:1][CH2:3][PH2:4])=[CH2:2]
broken C2–H5; formed O1–C3, H5–P4
energy change -2.6 kcal/mol

CC(=O)/[CH:1]=C\[CH2:2][F:3].[CH2:4]=[PH:5]>>CC(=O)[CH:1](C=[CH2:2])[CH2:4][PH:5][F:3]
broken C2–F3; formed C1–C4, F3–P5
energy change -46.8 kcal/mol